Calculated barriers for different R in [R]COC(=O)OC with silane (gas phase, electronic energies; reactants and products apart; closed-shell steps only; lowest routes found; from a machine-learned potential, ±3 kJ/mol)

R = cyclobutyl: COC(=O)OCC1CCC1.[SiH4] → COC(=O)[SiH3].OCC1CCC1

R,barrier / kJ/mol,reaction energy / kJ/mol
H,322,28
methoxy,325,12
cyclobutyl,319,27
methyl,321,28
cyclopropyl,321,26
dimethylphosphino,323,28
trimethylsilyl,316,30